Loss of propene, calculated barrier and reaction energy (gas phase, electronic energies; products apart; closed-shell steps only; ±0.6 kcal/mol)

(barrier, reaction energy; kcal/mol)
CCC[N+]12C=C1[CH-]2 | C1=[N+]2[CH-]C12.C=CC | 32 | -1
C=CCSC(O)Cl | C=CC.OC(=S)Cl | 45 | 10
C=CCOCC#CC#N | C=CC.N#CC#CC=O | 45 | 8
CCCO/C(C)=C\ON | C=CC.CC(=O)CON | 46 | 1
C=CCC(N)NNS | C=CC.N=CNNS | 54 | 10
C=CCC1(C)CCCO1 | C=CC.CC1=CCCO1 | 59 | 21
CC(C)C(Br)=C=CBr | BrC#CCBr.C=CC | 64 | 34
CC(C)=C=C(N)OC(C)C | C=CC.CC(C)=C=C(N)O | 67 | 20
CCCOC=N | C=CC.N=CO | 69 | 15
C#CCC#CSC(=C)C | C#CC=C=C=S.C=CC | 70 | 19
C=C(CC)CNC(C)C | C=C(CC)CN.C=CC | 71 | 20
CC(C)SCCN | C=CC.NCCS | 73 | 24